[1,5] shift of a group, calculated reaction energy (electronic energies, gas phase; closed-shell steps only; ±3 kJ/mol)

(reaction energy; kJ/mol)
O=C/C(=C\CP)N(O)C=C=S | C=C/C(=C\OP)N(O)C=C=S | 25
C=CC#CC(=S)OCC | CCOCC=C=C=C=S | 79
C=C(CO)/N=C/SC | CC/C(CO)=N\C=S | -12
O=C/C=C(/Cl)C1=CC1 | ClC1=C=CCOC=C1 | -24
CC(=O)[N+]#CCB(O)O | C=C=N/C(C)=[O+]\B(O)O | -19
C=C1OC(=O)[SiH2]C2C=C12 | O=C1OC(=C2C=C2)C[SiH2]1 | 12